Calculated relative energies of isomers, eV (gas phase, no zero-point energy; best shapes found; from a machine-learned potential, ±0.02 eV)

C=C(C=O)C(C)N < CC(N)C1=COC1 < CC1NC12COC2
0.00, 1.24, 1.58